Calculated reaction energies (gas phase, no zero-point energy; products apart; ±0.5 kcal/mol)

From O=CC1(O)OCO1
→ C=O.O=CC(=O)O: ΔE -7 kcal/mol  (retro-[2+2] cycloaddition)
→ OC1OC12OCO2: ΔE 19 kcal/mol